Loss of water: 25 computed examples (gas phase, electronic energies; products apart; closed-shell steps only; ±0.6 kcal/mol)

barrier, reaction energy in kcal/mol
C/C(=C(/O)Cl)C(C)(O)O | C/C(O)=C(/C)C(=O)Cl.O | 24 | -2
C=C(O)C(C)(O)O | C=C(O)C(C)=O.O | 41 | 2
CC/C(=C\CC(O)O)[SiH](C)C | CC/C(=C\CC=O)[SiH](C)C.O | 47 | 12
CCC(C(C)C)N(C)O | CC/C(=N\C)C(C)C.O | 60 | -27
C[C@H]1OCCN[C@@H]1O | CC1=CNCCO1.O | 60 | 13
CN(O)C[SiH](N)/C(O)=C\O | C/N=C\[SiH](N)/C(O)=C\O.O | 62 | -15
C/N=N/C1(NCO)CC1 | C=NC1(/N=N/C)CC1.O | 63 | 15
C/C=C(/C)OCC(N)O | C/C=C(/C)O/C=C/N.O | 67 | 18
CC[C@H](CF)[C@@](C)(O)S | C=C(S)C(CC)CF.O | 69 | 14
CC(C)(CN)C(O)CCO | CC(C)(/C=C/CO)CN.O | 70 | 14
CC(=O)CC(CO)CF | C=C(CF)CC(C)=O.O | 71 | 13
OP1CNCC(=S)O1 | O.S=C1CNC=PO1 | 73 | 31
OCCC(O)(F)CS | C=CC(O)(F)CS.O | 73 | 18
CC(C)(CN)C(O)CCO | C=CC(O)C(C)(C)CN.O | 73 | 10
C[C@H](O)[C@@H](C)[C@@]1(C=O)BO1 | C=C[C@@H](C)[C@@]1(C=O)BO1.O | 74 | 16
CN(O)C(=O)C(=O)C(C)(O)Cl | C=NC(=O)C(=O)C(C)(O)Cl.O | 75 | -10
C=C1C[C@](C)(O)[C@@H](C)O1 | C=C1CC(=C)C(C)O1.O | 75 | 18
CC(O)(O)C(N)(F)C#N | C=C(O)C(N)(F)C#N.O | 77 | 24
C[C@H](F)[C@@](C)(O)Cl | C=C(Cl)C(C)F.O | 78 | 20
C=C(C)O/C(C)=C(/O)NN | C=C(C)OC(C)=C=NN.O | 79 | 27
C=C(CC)C(O)CN(C)C | C=C(/C=C/N(C)C)CC.O | 80 | 6
OCCC(O)(F)CS | O.OC/C=C(\F)CS | 82 | 27
C[C@](O)(F)[C@]1(F)CO1 | C=C(F)C1(F)CO1.O | 83 | 27
C/C=C(\C)C(O)CO | C=C/C(C)=C\CO.O | 87 | 13
C/C(O)=C/OC(C)(C)C | C=C=COC(C)(C)C.O | 87 | 35